Calculated start, saddle point and product (electronic energies, gas phase; machine-learned potential, ±0.6 kcal/mol)

CC(N=O)C(N)=O → C/C=N/O.N=C=O (loss of isocyanic acid)

13
reactant, positions in Å
C 1.682 0.201 -0.426
C 0.249 -0.265 -0.393
N 0.200 -1.632 0.224
O -0.777 -2.266 -0.095
C -0.635 0.664 0.453
N -1.954 0.353 0.429
O -0.176 1.609 1.055
H 2.287 -0.487 -1.014
H 2.081 0.254 0.583
H 1.742 1.193 -0.866
H -0.199 -0.351 -1.384
H -2.559 0.847 1.060
H -2.264 -0.520 0.039

13
transition state, 36 kcal/mol above the reactant
C 1.778 0.080 -0.379
C 0.384 -0.444 -0.457
N 0.061 -1.472 0.325
O -1.148 -1.930 0.148
C -0.855 0.947 0.448
N -1.961 0.322 0.372
O -0.228 1.916 0.666
H 2.355 -0.251 -1.241
H 2.257 -0.286 0.527
H 1.782 1.167 -0.363
H -0.191 -0.303 -1.372
H -2.765 0.715 0.836
H -1.795 -0.863 0.156

13
product, -2 kcal/mol relative to the reactant
C 1.818 -0.056 -0.552
C 0.440 -0.573 -0.764
N -0.152 -1.207 0.169
O -1.456 -1.620 -0.118
C -1.154 1.536 1.309
N -2.151 0.866 1.471
O -0.270 2.290 1.200
H 2.492 -0.435 -1.319
H 2.179 -0.357 0.428
H 1.820 1.032 -0.611
H -0.060 -0.389 -1.719
H -2.182 -0.110 1.208
H -1.653 -1.381 -1.037

Changing bonds at start, saddle and product (Å; atoms numbered as listed): C2-C5 1.54, 2.07, 3.36; N6-H13 1.00, 1.22, 3.40; O4-H13 2.30, 1.25, 0.97


CC(=O)CC(CCCO)N=O → C/C([O-])=C/C(CCCO)[NH+]=O ([1,3] hydrogen shift)

24
reactant, positions in Å
C 1.646 0.325 -0.432
C 0.593 -0.776 -0.253
N 1.036 -1.936 -1.093
O 1.641 -2.772 -0.472
C 1.850 1.180 0.817
C 0.612 1.922 1.286
O 0.900 2.834 2.334
C -0.778 -0.384 -0.763
C -1.858 -1.391 -0.419
C -3.166 -1.242 -1.147
O -1.669 -2.261 0.402
H 1.380 0.955 -1.284
H 2.602 -0.143 -0.678
H 0.558 -1.122 0.781
H 2.630 1.918 0.620
H 2.212 0.541 1.628
H -0.165 1.218 1.601
H 0.206 2.528 0.476
H 1.245 2.337 3.077
H -0.742 -0.255 -1.849
H -1.088 0.581 -0.354
H -3.502 -0.205 -1.128
H -3.023 -1.516 -2.192
H -3.915 -1.888 -0.701

24
transition state, 40 kcal/mol above the reactant
C 1.700 0.490 -0.364
C 0.719 -0.657 -0.285
N 0.921 -1.658 -1.467
O 0.953 -2.842 -1.209
C 1.785 1.286 0.937
C 0.476 1.935 1.350
O 0.626 2.743 2.507
C -0.655 -0.447 -0.777
C -1.707 -1.363 -0.317
C -3.088 -1.196 -0.897
O -1.438 -2.278 0.445
H 1.432 1.150 -1.193
H 2.687 0.085 -0.593
H 0.780 -1.246 0.626
H 2.537 2.069 0.835
H 2.121 0.622 1.738
H -0.299 1.179 1.507
H 0.127 2.607 0.567
H 0.854 2.172 3.242
H -0.125 -1.171 -1.985
H -0.923 0.491 -1.249
H -3.302 -0.160 -1.152
H -3.152 -1.789 -1.812
H -3.824 -1.573 -0.194

24
product, 25 kcal/mol relative to the reactant
C 1.684 0.448 -0.362
C 0.718 -0.713 -0.263
N 0.844 -1.620 -1.442
O 0.784 -2.854 -1.338
C 1.721 1.316 0.895
C 0.428 2.060 1.189
O 0.592 3.004 2.236
C -0.701 -0.444 -0.508
C -1.666 -1.475 -0.212
C -3.093 -1.277 -0.661
O -1.314 -2.511 0.346
H 1.424 1.065 -1.228
H 2.681 0.046 -0.545
H 0.894 -1.357 0.595
H 2.512 2.059 0.787
H 1.983 0.694 1.755
H -0.382 1.364 1.419
H 0.125 2.639 0.317
H 0.741 2.524 3.052
H 0.551 -1.202 -2.335
H -0.980 0.419 -1.100
H -3.335 -0.227 -0.816
H -3.242 -1.809 -1.601
H -3.764 -1.706 0.078

Changing bonds at start, saddle and product (Å; atoms numbered as listed): C8-H20 1.09, 1.50, 2.34; N3-H20 2.56, 1.26, 1.03